Loss of water: 10 computed examples (electronic energies, gas phase; products apart; closed-shell steps only; machine-learned potential)

(barrier, reaction energy; kJ/mol)
- NBC(O)O → NBC=O.O: 192 ± 1, 47 ± 2
- C/C(=N/CO)C(F)C=O → C=N/C(C)=C(/F)C=O.O: 215 ± 3, 35 ± 3
- CC[C@H]1PN(C)[C@]1(C)O → CCC1=[PH]2N(C)C12C.O: 231 ± 3, 82 ± 3
- C[C@H]1C=N[C@H](O)S1 → Cc1cncs1.O: 253 ± 2, -26 ± 2
- NC(O)CCNO → N=CCC(N)O.O: 258 ± 2, -101 ± 2
- CC1(O)CNCCO1 → CC1=CNCCO1.O: 293 ± 2, 68 ± 2
- C[C@H](O)[C@H](C)NCl → C/C=C(\C)NCl.O: 299 ± 2, 52 ± 2
- OCCC(F)OCCl → C=CC(F)OCCl.O: 300 ± 2, 55 ± 2
- C[C@H](O)[C@@H]1CCS1 → C/C=C1\CCS1.O: 318 ± 2, 58 ± 2
- C=C(O)CC#CSCBr → C#CCC#CSCBr.O: 341 ± 3, 138 ± 3